Calculated reaction energies (gas phase, no zero-point energy; reactants and products apart; closed-shell steps only)

# C=C1NC/C1=C/N
- CC1=C(C=N)CN1: reaction energy -5 ± 2 kJ/mol
- C=C([NH-])C(=C)C=[NH2+]: reaction energy 141 ± 9 kJ/mol
- C=C1[NH2+]C/C1=C/[NH-]: reaction energy 167 ± 2 kJ/mol
- N/C=C1/CN2CC12: reaction energy 77 ± 2 kJ/mol
- C#C/C(=C\N)CN: reaction energy 12 ± 2 kJ/mol
- C=C1[N-]CC1C=[NH2+]: reaction energy 216 ± 9 kJ/mol
# N#CCC(F)(F)F.NO
- N=C(CC(F)(F)F)NO: reaction energy -62 ± 3 kJ/mol
- N=C(CC(F)(F)F)ON: reaction energy -56 ± 3 kJ/mol
# CC(=O)C(=N)Cl.ClCNN1CC1
- CC(O)(C(=N)Cl)N(CCl)N1CC1: reaction energy -37 ± 4 kJ/mol
- C.N=C(Cl)C(=O)N(CCl)N1CC1: reaction energy -21 ± 4 kJ/mol
# C1=CCC=C1.COCCC#N
- COCCC1=N[C@H]2C=C[C@@H]1C2: reaction energy -12 ± 3 kJ/mol
- COCC=C=NC1CC=CC1: reaction energy 44 ± 3 kJ/mol
- COCC/C=N/C1C=CC=C1: reaction energy 21 ± 3 kJ/mol
- COC[C@H](C#N)[C@H]1C=CCC1: reaction energy -83 ± 3 kJ/mol
- CO[C@H](CC#N)[C@H]1C=CCC1: reaction energy -86 ± 3 kJ/mol
# CC(O)C1=C(O)OCN1S
- C/C=C1/C(=O)OCN1S.O: reaction energy -56 ± 3 kJ/mol
- CC(O)/C(=N/CS)C(=O)O: reaction energy -128 ± 3 kJ/mol
- C[C@H](O)C1=[N+]([S-])CO[C@H]1O: reaction energy -42 ± 3 kJ/mol
- C.O=C1OCN(S)/C1=C/O: reaction energy -41 ± 3 kJ/mol
# N#CC[N+](=O)[O-].O
- N#C/C=[N+](/[O-])O.O: reaction energy 34 ± 2 kJ/mol
- N#CC[N+]([O-])(O)O: reaction energy 139 ± 2 kJ/mol
- N=C(O)C[N+](=O)[O-]: reaction energy -61 ± 2 kJ/mol
- N#CCO.O=NO: reaction energy 4 ± 2 kJ/mol